Ring closure (ring of 5), calculated (gas phase, no zero-point energy; closed-shell steps only)

(reaction energy; kJ/mol)
BC1=C(CO)NCO1 → [BH2-]1[OH+]CC2=C1OCN2: +26 ± 2
NC1=CCCC1CN=S → [NH2+]=C1[C@H]2CC[C@@H]1N([S-])C2: +30 ± 9
O=CNC#CC=S → S=Cc1[c-][nH+]co1: +55 ± 2
C#CNC(=C=NC(=C)Br)CF → C=C(Br)/N=C1/C=[C-][NH+]=C1CF: +9 ± 3
C=C(CC)OC#CCl → CCC1=[O+][C-]=C(Cl)C1: +36 ± 2
C=COC(=C)Cl → Cl[C-]1CCC=[O+]1: +117 ± 9